Easiest reactions found, calculated (gas phase, electronic energies; reactants and products apart)

Start: C=NC#CCl.O=C1CC=CP1
- O=C1C[C@@H]2C(Cl)=C=NC[C@@H]2P1: activation energy 88 ± 3 kJ/mol   reaction energy -124 ± 3 kJ/mol  ([4+2] cycloaddition)
- ClC1=C=NCOC12CC=CP2: activation energy 100 ± 3 kJ/mol   reaction energy -42 ± 3 kJ/mol  ([4+2] cycloaddition)
- O=C1C=CC(CNC#CCl)P1: activation energy 123 ± 3 kJ/mol   reaction energy -107 ± 3 kJ/mol  (addition)
- ClC1=C=NCC2(CC=CP2)O1: activation energy 137 ± 3 kJ/mol   reaction energy -27 ± 3 kJ/mol  ([4+2] cycloaddition)


Start: CS.O=C(Cl)C[N+](=O)[O-]
- CSON(O)CC(=O)Cl: activation energy 147 ± 3 kJ/mol   reaction energy 21 ± 3 kJ/mol  (addition)
- C[SH]=O.O=NCC(=O)Cl: activation energy 237 ± 3 kJ/mol   reaction energy 69 ± 3 kJ/mol  (substitution at oxygen)


Start: CCC(=O)Cl.FB(F)F
- CCC(=O)F.FB(F)Cl: activation energy 86 ± 3 kJ/mol   reaction energy 50 ± 3 kJ/mol
- CCC(F)(Cl)OB(F)F: activation energy 105 ± 3 kJ/mol   reaction energy 22 ± 3 kJ/mol


Start: O=C(Cl)CCCl.O=CO
- O=COC(O)(Cl)CCCl: activation energy 62 ± 3 kJ/mol   reaction energy -10 ± 3 kJ/mol  (addition)
- Cl.O=COC(=O)CCCl: activation energy 141 ± 3 kJ/mol   reaction energy 14 ± 3 kJ/mol
- OC(O)O/C(Cl)=C\CCl: activation energy 179 ± 3 kJ/mol   reaction energy 81 ± 3 kJ/mol  (addition)


Start: C#CC(CC=O)SS
- C#C[C@@H]1C[C@@H](O)SS1: activation energy 144 ± 2 kJ/mol   reaction energy -30 ± 2 kJ/mol
- SSC1=C=COCC1: activation energy 296 ± 2 kJ/mol   reaction energy 70 ± 2 kJ/mol


Start: C#[N+][O-].N#CCCC(=O)Cl
- O=C(Cl)CCc1ncno1: activation energy 57 ± 3 kJ/mol   reaction energy -229 ± 3 kJ/mol  ([3+2] cycloaddition)
- N#CCCC(=O)O/N=C\Cl: activation energy 105 ± 3 kJ/mol   reaction energy -132 ± 3 kJ/mol


Start: CC(C)N(C)C#CCN
- C=CC.CN=C=CCN: activation energy 219 ± 3 kJ/mol   reaction energy 33 ± 3 kJ/mol  (loss of propene)
- C=[N+](/[C-]=C/CN)C(C)C: activation energy 262 ± 3 kJ/mol   reaction energy 104 ± 3 kJ/mol  ([1,4] hydrogen shift)
- C#CN(C)C(C)C.C=N: activation energy 331 ± 3 kJ/mol   reaction energy 96 ± 3 kJ/mol


Start: NCC(=O)Cl.[N-]=[N+]=N
- NCC1(Cl)NN=NO1: activation energy 103 ± 2 kJ/mol   reaction energy 39 ± 2 kJ/mol  ([3+2] cycloaddition)
- [N-]=[N+]=NC(O)(Cl)CN: activation energy 122 ± 2 kJ/mol   reaction energy -20 ± 2 kJ/mol  (addition)
- N#N.[NH-][NH2+]CC(=O)Cl: activation energy 152 ± 3 kJ/mol   reaction energy 11 ± 2 kJ/mol  (substitution at nitrogen)
- N#N.NCC1(Cl)NO1: activation energy 159 ± 2 kJ/mol   reaction energy -39 ± 2 kJ/mol
- NCC1(Cl)N=NNO1: activation energy 173 ± 2 kJ/mol   reaction energy 106 ± 2 kJ/mol  ([3+2] cycloaddition)


Start: C=C(C)CC(=O)Cl.[SiH4]
- C=C(C)CC=O.[SiH3]Cl: activation energy 151 ± 2 kJ/mol   reaction energy -102 ± 2 kJ/mol
- C=C(C)CC(Cl)O[SiH3]: activation energy 155 ± 2 kJ/mol   reaction energy -141 ± 2 kJ/mol  (addition)
- C=C(C)CC(=O)[SiH3].Cl: activation energy 199 ± 2 kJ/mol   reaction energy 9 ± 2 kJ/mol
- CC(C[SiH3])CC(=O)Cl: activation energy 207 ± 3 kJ/mol   reaction energy -122 ± 2 kJ/mol  (addition)


Start: C1=CCC=C1.N#Cc1ccc(CC(=O)Cl)cc1
- N#CC1=CC=C(CC(=O)Cl)[C@@H]2[C@H]1[C@H]1C=C[C@@H]2C1: activation energy 119 ± 5 kJ/mol   reaction energy 5 ± 5 kJ/mol  ([4+2] cycloaddition)
- N#CC1=C[C@@H]2[C@H]3C=C[C@H](C3)[C@]2(CC(=O)Cl)C=C1: activation energy 127 ± 5 kJ/mol   reaction energy 14 ± 5 kJ/mol  ([4+2] cycloaddition)


Start: C#[N+][O-].O=CCC(=O)Cl
- O=CCC1(Cl)OC=NO1: activation energy 86 ± 3 kJ/mol   reaction energy -125 ± 3 kJ/mol  ([3+2] cycloaddition)
- O=C(Cl)CC(O)C#[N+][O-]: activation energy 187 ± 3 kJ/mol   reaction energy -73 ± 3 kJ/mol  (addition)
- O=CCC(=O)Cl.[C-]#[N+]O: activation energy 207 ± 3 kJ/mol   reaction energy 61 ± 3 kJ/mol  (hydrogen shift, carried by another molecule)


Start: C=C(C)/C(=N/S)C(F)CC
- C=C(C)/C(=[NH+]/[S-])C(F)CC: activation energy 198 ± 3 kJ/mol   reaction energy 7 ± 3 kJ/mol  ([1,2] hydrogen shift)
- C=C(C)C(/C=C/C)=N/S.F: activation energy 277 ± 3 kJ/mol   reaction energy 39 ± 3 kJ/mol  (loss of hydrogen fluoride)